[1,5] hydrogen shift, calculated reaction energy and barrier (gas phase, no zero-point energy; closed-shell steps only; machine-learned potential, ±0.6 kcal/mol)

(reaction energy, barrier; kcal/mol)
CNC(=C/S)/C(C)=C/F → CN/C(C=S)=C(\C)CF: -2, 27
C=CC1=C(C)N[C@@H](O)[C@@H]1OC → C=C1N[C@@H](O)[C@H](OC)/C1=C/C: 4, 41
C/N=C(/COC)c1ccc(Cl)cc1 → C=N/C(COC)=C1/C=CC(Cl)=CC1: 29, 51
OC1=C(S)CCN=C1 → OC1=CNCC=C1S: 8, 54
C/N=C(\C#N)CS → C=NC(=C=N)CS: 28, 58
C/N=C(\C)C(N)=O → C=N/C(C)=C(\N)O: 23, 93